Easiest reactions found, calculated (electronic energies, gas phase; products apart, ions in contact; closed-shell steps only; machine-learned potential)

Start: O/C=C/C1=C(Cl)ONC1
* O=C(Cl)C1(/C=C/O)CN1, barrier 123 ± 9 kJ/mol; energy change -130 ± 3 kJ/mol
* O=CCC1=C(Cl)ONC1, barrier 261 ± 3 kJ/mol; energy change -17 ± 3 kJ/mol

Start: C=C(C)C(=O)CC(O)O
* C=C(C)C(=C)O.O=CO, barrier 148 ± 2 kJ/mol; energy change +54 ± 2 kJ/mol
* C=C(C)C(=O)CC=O.O, barrier 210 ± 2 kJ/mol; energy change +56 ± 2 kJ/mol
* C=C(C)C(=O)/C=C/O.O, barrier 247 ± 2 kJ/mol; energy change +72 ± 2 kJ/mol
* CC1(C)OC(O)CC1=O, barrier 264 ± 2 kJ/mol; energy change -41 ± 2 kJ/mol
* CC(C)=C(O)CC(=O)O, barrier 274 ± 8 kJ/mol; energy change -61 ± 2 kJ/mol
* C=C(C)/C(O)=C/C(O)O, barrier 301 ± 2 kJ/mol; energy change +36 ± 2 kJ/mol

Start: NCSC1CSC1
* C=N.SC1CSC1, barrier 215 ± 2 kJ/mol; energy change +90 ± 2 kJ/mol
* NCCSCC=S, barrier 319 ± 2 kJ/mol; energy change +6 ± 2 kJ/mol

Start: C=CC(C)(C)C1CO1
* CC(C)=CCCC=O, barrier 237 ± 1 kJ/mol; energy change -99 ± 1 kJ/mol
* C=CC(C)(C)C(C)=O, barrier 257 ± 9 kJ/mol; energy change -116 ± 1 kJ/mol
* C=CC(C)(C)CC=O, barrier 264 ± 8 kJ/mol; energy change -86 ± 1 kJ/mol
* C=COCC=C(C)C, barrier 272 ± 2 kJ/mol; energy change -26 ± 1 kJ/mol

Start: CO[C@H](F)ON1C[C@@H]2O[C@@]21C
* C=C1[C@@H](O)CN1O[C@@H](F)OC, barrier 173 ± 3 kJ/mol; energy change -46 ± 3 kJ/mol
* COC(O)F.C[C@@]12N=C[C@@H]1O2, barrier 270 ± 3 kJ/mol; energy change -20 ± 3 kJ/mol
* CO[C@H](F)ON1C=C[C@]1(C)O, barrier 283 ± 3 kJ/mol; energy change -53 ± 3 kJ/mol

Start: CN(S)C(C)(CN)PN
* CNC(C)(CN)P=[NH2+].[SH-], barrier 219 ± 3 kJ/mol; energy change +137 ± 9 kJ/mol
* CN(S)CC(C)(N)PN, barrier 345 ± 3 kJ/mol; energy change -9 ± 3 kJ/mol
* C=N.CC(PN)N(C)S, barrier 429 ± 3 kJ/mol; energy change +94 ± 3 kJ/mol

Start: C=CC(C)C/C=N/O
* C=CC(C)CC#N.O, barrier 255 ± 3 kJ/mol; energy change -136 ± 2 kJ/mol
* CC1CC=[N+]([O-])CC1, barrier 303 ± 3 kJ/mol; energy change -41 ± 2 kJ/mol

Start: CC=C=C(C#CN)C(C)(C)N
* C=C(C)N.CC=C=C=C=CN, barrier 242 ± 3 kJ/mol; energy change +96 ± 3 kJ/mol

Start: C=C(N)/C(S)=C(\C)CNC
* C=C(CNC)/C(S)=C(\C)N, barrier 149 ± 3 kJ/mol; energy change -10 ± 3 kJ/mol
* CNCC1(C)CC(N)=C1S, barrier 161 ± 3 kJ/mol; energy change +3 ± 3 kJ/mol
* CNC/C(C)=C(\S)C(C)=N, barrier 263 ± 3 kJ/mol; energy change -14 ± 3 kJ/mol
* CNCC1(C)CC([NH3+])=C1[S-], barrier 279 ± 3 kJ/mol; energy change +119 ± 3 kJ/mol

Start: CN[C@](O)(CCCl)C[C@@H](C)[SiH3]
* CC([SiH3])CC(=O)CCCl.CN, barrier 168 ± 3 kJ/mol; energy change +41 ± 3 kJ/mol
* C=C.CNC(=O)CC(C)[SiH3].Cl, barrier 178 ± 3 kJ/mol; energy change +62 ± 3 kJ/mol
* C/N=C(\CCCl)CC(C)[SiH3].O, barrier 220 ± 3 kJ/mol; energy change +49 ± 3 kJ/mol
* C=C[C@](O)(C[C@@H](C)[SiH3])NC.Cl, barrier 273 ± 3 kJ/mol; energy change +77 ± 3 kJ/mol

Start: C/C(=C\N)CCC(C)Cl
* C/C=C\C/C(C)=C/N.Cl, barrier 231 ± 3 kJ/mol; energy change +85 ± 3 kJ/mol
* CCC(Cl)C/C(C)=C/N, barrier 285 ± 3 kJ/mol; energy change -1 ± 3 kJ/mol

Start: CC/C(F)=C/C(=O)CO
* CCC1(F)CC(=O)CO1, barrier 249 ± 3 kJ/mol; energy change -64 ± 3 kJ/mol
* C/C=C(F)/C=C(\O)CO, barrier 252 ± 3 kJ/mol; energy change +37 ± 3 kJ/mol
* OC/C(O)=C/C1(F)CC1, barrier 264 ± 3 kJ/mol; energy change +94 ± 3 kJ/mol
* C=O.CCC(F)C=C=O, barrier 281 ± 3 kJ/mol; energy change +119 ± 3 kJ/mol
* CC/C(F)=C/C(O)=C\O, barrier 298 ± 3 kJ/mol; energy change +53 ± 3 kJ/mol
* CC=C=CC(=O)CO.F, barrier 359 ± 3 kJ/mol; energy change +106 ± 3 kJ/mol